[1,3] hydrogen shift: 10 computed examples (gas phase, no zero-point energy; closed-shell steps only)

(barrier, reaction energy; kcal/mol)
OCNCPS>>OC[NH2+]C[P-]S  41.5 ± 0.4  31.4 ± 0.4
O[C@]1(/N=N/S)CN2C[C@@H]21>>O[C@]1(NN=S)CN2C[C@@H]21  30.6 ± 0.6  1.3 ± 0.6
C=C1SNC(=O)C1O>>C=C1SN=C(O)C1O  50.0 ± 0.6  6.0 ± 0.6
NCOC(CO)N=O>>NCO/C(CO)=N/O  64.3 ± 0.6  -22.2 ± 0.6
CCC(Cl)/N=N/C>>CC/C(Cl)=N\NC  65.5 ± 0.5  0.2 ± 0.5
N=C/C(CCO)=N\CO>>N=C/C(=C/CO)NCO  69.0 ± 0.6  2.5 ± 0.6
CNC(CF)CSC>>C[NH2+]C([CH-]F)CSC  67.4 ± 0.6  64.0 ± 0.6
O=C1CCCC(=O)O1>>O=C1CCC=C(O)O1  73.3 ± 0.3  17.3 ± 0.3
C[BH2-]C(C=[N+](C)C)C(N)=O>>C[BH2-]C(C=[N+](C)C)C(=N)O  46.4 ± 0.7  14.1 ± 0.7
NSCC(=O)NO>>NS/C=C(/O)NO  62.5 ± 0.5  21.9 ± 0.5